Isomers, calculated energies in kJ/mol (gas phase, no zero-point energy; best shapes found; ±3 kJ/mol)

| isomer | energy |
|---|---|
| CB(C)OC/C(C)=N\O | 0 |
| CB(C)O/N=C(/C)CO | 1 |
| CB(C)OC/C(C)=[NH+]\[O-] | 44 |